Computed reactions and their energies (electronic energies, gas phase; reactants and products apart; from a machine-learned potential)

From C[C@@H]1O[C@H](O)C[SiH2]1
- C=COC(C)[SiH2]O: ΔE -0.42 ± 0.02 eV
- CC(O)[SiH2]CC=O: ΔE 0.22 ± 0.02 eV
- CC1OC=C[SiH2]1.O: ΔE 0.61 ± 0.02 eV  (loss of water)
- C=C[SiH2]CC(O)O: ΔE 0.23 ± 0.02 eV
- CC(O)[SiH2]/C=C/O: ΔE 0.55 ± 0.02 eV
- C[SiH2]C(C)OC=O: ΔE -0.36 ± 0.02 eV

* * *

From C=CC(=C)[SiH]1CC1(C)C
- C=C/C(C)=[SiH]/CC(=C)C: ΔE 0.30 ± 0.03 eV
- C=CC(=C)[SiH2]CC(=C)C: ΔE -0.47 ± 0.03 eV
- C=C/C(C)=[SiH]\CC(=C)C: ΔE 0.25 ± 0.03 eV
- C/C=C1/C[Si]12CC2(C)C: ΔE 0.92 ± 0.03 eV
- C=CC(=C)[SiH2]C=C(C)C: ΔE -0.51 ± 0.03 eV

* * *

From CN1C=CCC(C)(C)O1
- C=C/C=N/C.CC(C)=O: ΔE -0.55 ± 0.03 eV  (retro-[4+2] cycloaddition)
- C/N=C/C1CC(C)(C)O1: ΔE -0.64 ± 0.03 eV  ([1,3] shift of a group)
- C=C(C)C/C=C\N(C)O: ΔE 0.85 ± 0.03 eV

* * *

From CCCCC=N.N#CC1=C2SCN2O1
- CCCC/C=[NH+]/CN1OC(C#N)=C1[S-]: ΔE -1.50 ± 0.04 eV